Loss of carbon monoxide: 6 computed examples (electronic energies, gas phase; reactants and products apart; closed-shell steps only)

barrier, reaction energy in kcal/mol
- C=NC(O)(C=O)CCl → C/N=C(\O)CCl.[C-]#[O+]: 42.8 ± 0.6, -7.5 ± 0.6
- CC(C#N)NC=O → CC(N)C#N.[C-]#[O+]: 84.3 ± 0.5, 11.9 ± 0.5
- C=C(C)C(=O)C(C)=O → C=C(C)C(C)=O.[C-]#[O+]: 67.7 ± 0.3, 0.1 ± 0.3
- N=C1CC[BH-]2[NH2+]C1C2=O → N=C1CCBNC1.[C-]#[O+]: 63.1 ± 0.6, -25.6 ± 0.6
- N=CC=O → [C-]#[O+].[CH]N: 61.4 ± 0.3, 38.3 ± 0.3
- C=N.O=COO → C=N.OO.[C-]#[O+]: 45.4 ± 0.4, 12.3 ± 0.4